Computed reactions and their energies (electronic energies, gas phase; relative to the pair in contact; products in contact; closed-shell steps only; from a machine-learned potential)

{
  "reactant": "FC(F)(F)C1=CCC1.[OH-]",
  "reactions_kcal_mol": [
    {
      "product": "FC(F)(F)C1=[C-]CC1.O",
      "reaction_energy": -2.7,
      "error": 0.6,
      "type": "hydrogen transfer between molecules"
    },
    {
      "product": "FC(F)(F)C1=CC[CH-]1.O",
      "reaction_energy": 1.7,
      "error": 0.6,
      "type": "hydrogen transfer between molecules"
    },
    {
      "product": "[CH2-]/C(=C\\CO)C(F)(F)F",
      "reaction_energy": -21.8,
      "error": 0.6
    }
  ]
}

{
  "reactant": "C1=C(c2cccs2)CC1.[Br-]",
  "reactions_kcal_mol": [
    {
      "product": "BrCC/C=[C-]/c1cccs1",
      "reaction_energy": 45.2,
      "error": 0.7
    },
    {
      "product": "[CH-]=C(CCBr)c1cccs1",
      "reaction_energy": 51.5,
      "error": 0.7
    },
    {
      "product": "[CH2-]C/C(=C/Br)c1cccs1",
      "reaction_energy": 65.0,
      "error": 0.8
    }
  ]
}

{
  "reactant": "CC(=O)CC1=CCC1.[Br-]",
  "reactions_kcal_mol": [
    {
      "product": "CC(=O)C/[C-]=C/CCBr",
      "reaction_energy": 53.0,
      "error": 0.7
    },
    {
      "product": "[CH-]=C(CCBr)CC(C)=O",
      "reaction_energy": 55.9,
      "error": 0.7
    }
  ]
}

{
  "reactant": "COC1=CCC1.[Cl-]",
  "reactions_kcal_mol": [
    {
      "product": "CCl.[O-]C1=CCC1",
      "reaction_energy": 18.3,
      "error": 0.5,
      "type": "substitution at carbon"
    },
    {
      "product": "CO/[C-]=C/CCCl",
      "reaction_energy": 45.3,
      "error": 0.5
    },
    {
      "product": "C[O-].ClC1=CCC1",
      "reaction_energy": 53.8,
      "error": 0.5,
      "type": "substitution at carbon"
    },
    {
      "product": "[CH2-]C/C(=C/Cl)OC",
      "reaction_energy": 63.4,
      "error": 0.5
    },
    {
      "product": "[CH2-]C/C(=C\\Cl)OC",
      "reaction_energy": 65.8,
      "error": 2.1
    }
  ]
}